Lowest calculated barriers found (electronic energies, gas phase; reactants and products apart; closed-shell steps only; from a machine-learned potential)

reaction, barrier, reaction energy (eV)
C=C(BC(C)C)CC -> BC(=C)CC.C=CC | 1.27 ± 0.02 | 1.38 ± 0.02
C=C(BC(C)C)CC -> C=C(CC)B(C)CC | 2.07 ± 0.02 | -0.48 ± 0.02
C=C(BC(C)C)CC -> CC[C@H]1B[C@@H](C)CC1 | 3.70 ± 0.02 | -0.46 ± 0.02
CC1=NNC1 -> C=C(C)N=N | 1.43 ± 0.02 | -0.15 ± 0.02
CC1=NNC1 -> CC1[CH-][NH+]=N1 | 2.20 ± 0.02 | 1.22 ± 0.02
CC1=NNC1 -> CC1=[NH+][N-]C1 | 2.97 ± 0.02 | 1.23 ± 0.02
CC1=NNC1 -> C=C1CNN1 | 3.36 ± 0.02 | 0.47 ± 0.02
PC1OC/C1=C/S -> P.S=CC1=COC1 | 1.88 ± 0.02 | 0.79 ± 0.02
PC1OC/C1=C/S -> OC/C(C=P)=C/S | 2.01 ± 0.02 | -0.70 ± 0.02
PC1OC/C1=C/S -> PC(S)C1=COC1 | 2.21 ± 0.02 | 0.16 ± 0.02
PC1OC/C1=C/S -> P[C@H]1OC[C@H]1C=S | 2.33 ± 0.02 | 0.02 ± 0.02
PC1OC/C1=C/S -> OC/C(C=S)=C\P | 2.97 ± 0.02 | -0.66 ± 0.02
CC1CC=C(Cl)O1 -> C[C@H]1C[C@@H]1C(=O)Cl | 2.13 ± 0.02 | -0.26 ± 0.02
CC1CC=C(Cl)O1 -> C[C@H]1C[C@H]1C(=O)Cl | 2.17 ± 0.09 | -0.21 ± 0.02
CC1CC=C(Cl)O1 -> C=CCCC(=O)Cl | 2.78 ± 0.02 | -0.32 ± 0.02
B/C=C/CC1=COC1=O -> B/C=C/CC(=C=O)C=O | 0.18 ± 0.03 | -0.65 ± 0.03
B/C=C/CC1=COC1=O -> B/C=C/CC#C.O=C=O | 1.84 ± 0.03 | -0.64 ± 0.03
C/C=N\C(=O)F.N[Si@H]1[C@H]2C[C@H]21 -> CC/N=C(/F)O[Si@]1(N)[C@H]2C[C@H]21 | 0.49 ± 0.03 | -1.63 ± 0.03
C/C=N\C(=O)F.N[Si@H]1[C@H]2C[C@H]21 -> C=C[SiH](N)C/C(C)=N\C(=O)F | 1.50 ± 0.03 | -2.48 ± 0.03
C/C=N\C(=O)F.N[Si@H]1[C@H]2C[C@H]21 -> C[C@H](/N=C(\O)F)[Si@]1(N)[C@H]2C[C@H]21 | 1.59 ± 0.03 | -0.47 ± 0.03
CCCCC(=O)C(N)=O -> CCCCC1(O)OC1=N | 2.16 ± 0.03 | 1.87 ± 0.03
CCCCC(=O)C(N)=O -> CCCCC(=O)C(=N)O | 2.17 ± 0.03 | 0.58 ± 0.03
CCCCC(=O)C(N)=O -> C=CCC.NC(=O)C=O | 3.17 ± 0.03 | 1.39 ± 0.03
CCCCC(=O)C(N)=O -> CCC/C=C(\O)C(N)=O | 3.29 ± 0.03 | 0.25 ± 0.03
CCCCC(=O)C(N)=O -> NC(=O)C1(O)CCCC1 | 3.32 ± 0.03 | -0.20 ± 0.03
C=N[C@H]1[C@@H]2C(F)(F)[C@]12C -> C=N/C=C/C(C)=C(F)F | 2.43 ± 0.09 | -1.06 ± 0.03
C=N[C@H]1[C@@H]2C(F)(F)[C@]12C -> C=C1C(/C=N/C)C1(F)F | 2.62 ± 0.03 | 0.10 ± 0.03